Computed reactions, easiest found (electronic energies, gas phase; products apart; closed-shell steps only)

reactant: CC(C)CC(Br)C#N
product: Br.CC(C)/C=C\C#N
reaction energy: 14.2 ± 0.6 kcal/mol
barrier: 59.1 ± 2.1 kcal/mol

reactant: CC(C)CC(Br)C#N
product: C=C(C)C.N=C=CBr
reaction energy: 50.5 ± 0.6 kcal/mol
barrier: 72.7 ± 0.6 kcal/mol

reactant: CC(C)CC(Br)C#N
product: CC(C)CC1(Br)C=N1
reaction energy: 38.1 ± 0.6 kcal/mol
barrier: 84.0 ± 2.1 kcal/mol

reactant: CC(C)CC(Br)C#N
product: C[C@@H]1CC(=N)[C@H](Br)C1
reaction energy: -3.3 ± 0.6 kcal/mol
barrier: 95.7 ± 0.6 kcal/mol

reactant: CC(C)CC(Br)C#N
product: CC(C)/C=C\Br.[C-]#[NH+]
reaction energy: 42.2 ± 0.6 kcal/mol
barrier: 98.5 ± 0.6 kcal/mol

reactant: CC(C)CC(Br)C#N
product: CC1(C)CC(Br)C1=N
reaction energy: 14.3 ± 0.6 kcal/mol
barrier: 100.8 ± 0.6 kcal/mol

* * *

reactant: O=C(/C=C(\O)S)CBr
product: O=C(S)/C=C(\O)CBr
reaction energy: -4.8 ± 0.6 kcal/mol
barrier: 1.7 ± 0.6 kcal/mol

reactant: O=C(/C=C(\O)S)CBr
product: O=C(CBr)CC(O)=S
reaction energy: 1.0 ± 0.6 kcal/mol
barrier: 48.9 ± 0.6 kcal/mol

reactant: O=C(/C=C(\O)S)CBr
product: O/C(S)=C\C(O)=C/Br
reaction energy: 19.8 ± 0.6 kcal/mol
barrier: 65.2 ± 0.6 kcal/mol